Partners for N=CCC(F)F: lowest computed barriers found (gas phase, no zero-point energy; relative to separate molecules; from a machine-learned potential, ±0.03 eV)

formic acid: NC(CC(F)F)OC=O, barrier 0.25 eV, ΔE -0.78 eV
diazomethane: FC(F)CC1N=NCN1, barrier 0.78 eV, ΔE -1.34 eV
1-methoxybutadiene: C=CCC(N/C=C/C(F)F)OC, barrier 1.78 eV, ΔE -0.71 eV
ethanol: CCOC(N)CC(F)F, barrier 1.83 eV, ΔE -0.81 eV
N,N-dimethylvinylamine: CC(/N=C\CC(F)F)N(C)C, barrier 1.88 eV, ΔE -0.69 eV